Computed reactions, easiest found (gas phase, no zero-point energy; products apart; closed-shell steps only)

Reactant: C=C=C(ON=C)C(C)=N
Product: C=NC(=C)C(=O)C(C)=N
Barrier: 31 ± 2 kcal/mol
Reaction energy: -54 ± 1 kcal/mol

Reactant: C=C=C(ON=C)C(C)=N
Product: C#N.C=C=C(O)C(C)=N
Barrier: 36 ± 2 kcal/mol
Reaction energy: -30 ± 1 kcal/mol

Reactant: C=C=C(ON=C)C(C)=N
Product: C#CC1(C(C)=N)ON1C
Barrier: 58 ± 1 kcal/mol
Reaction energy: +13 ± 1 kcal/mol

Reactant: C=C=C(ON=C)C(C)=N
Product: C=C1/C(=C(\C)[NH-])O[N+]1=C
Barrier: 59 ± 1 kcal/mol
Reaction energy: +44 ± 2 kcal/mol

Reactant: CC1CC/C1=N\C(=O)F
Product: CC1CC=C1/N=C(\O)F
Barrier: 38 ± 1 kcal/mol
Reaction energy: +18 ± 1 kcal/mol

Reactant: CC1CC/C1=N\C(=O)F
Product: CC1CC=C1N=C=O.F
Barrier: 48 ± 1 kcal/mol
Reaction energy: +14 ± 1 kcal/mol

Reactant: CC1CC/C1=N\C(=O)F
Product: O/C(F)=N\[C@]12CC[C@H]1C2
Barrier: 53 ± 1 kcal/mol
Reaction energy: +28 ± 1 kcal/mol

Reactant: C=C/N=C(\O)C(=S)OCCF
Product: C/C=N\C(=O)C(=S)OCCF
Barrier: 26 ± 1 kcal/mol
Reaction energy: -9 ± 1 kcal/mol

Reactant: C=C/N=C(\O)C(=S)OCCF
Product: C=C/N=C(\O)C(=O)S.C=CF
Barrier: 50 ± 1 kcal/mol
Reaction energy: +10 ± 1 kcal/mol

Reactant: C=C/N=C(\O)C(=S)OCCF
Product: C=C/N=C(\O)C(O)=S.C=CF
Barrier: 69 ± 1 kcal/mol
Reaction energy: +12 ± 1 kcal/mol

Reactant: O=C[C@]1([C@@H](O)F)CCS1
Product: F.O=CC1(C=O)CCS1
Barrier: 46 ± 1 kcal/mol
Reaction energy: +12 ± 1 kcal/mol

Reactant: O=C[C@]1([C@@H](O)F)CCS1
Product: O[C@@H]1O[C@@H](F)[C@]12CCS2
Barrier: 58 ± 1 kcal/mol
Reaction energy: +13 ± 1 kcal/mol

Reactant: O=C[C@]1([C@@H](O)F)CCS1
Product: C=C.O=CC(=S)C(O)F
Barrier: 63 ± 1 kcal/mol
Reaction energy: +30 ± 1 kcal/mol

Reactant: O=C[C@]1([C@@H](O)F)CCS1
Product: O=CC1CCS1.O=CF
Barrier: 78 ± 1 kcal/mol
Reaction energy: +10 ± 1 kcal/mol

Reactant: C[C@H](Cl)[C@@]1(CO)CCN1
Product: C=C(CO)C(C)Cl.C=N
Barrier: 66 ± 2 kcal/mol
Reaction energy: +20 ± 1 kcal/mol

Reactant: C=C=C(O)C(=S)C(C)N
Product: C=C1C(=O)[C@]1(S)[C@@H](C)N
Barrier: 39 ± 1 kcal/mol
Reaction energy: +17 ± 1 kcal/mol

Reactant: C=C=C(O)C(=S)C(C)N
Product: C=C1C(=O)[C@]1(S)[C@H](C)N
Barrier: 41 ± 1 kcal/mol
Reaction energy: +17 ± 1 kcal/mol

Reactant: C=C=C(O)C(=S)C(C)N
Product: C=C=C=O.CC(N)C=S
Barrier: 102 ± 1 kcal/mol
Reaction energy: +30 ± 1 kcal/mol